Easiest reactions found, calculated (gas phase, electronic energies; products apart, ions in contact; closed-shell steps only; from a machine-learned potential)

reaction, barrier, reaction energy (kcal/mol)
CNC(Cl)C[Si](C)(C)OC>>C/[NH+]=C/C[Si](C)(C)OC.[Cl-]  18.3 ± 0.7  1.1 ± 0.7
CNC(Cl)C[Si](C)(C)OC>>CN/C=C/[Si](C)(C)OC.Cl  23.9 ± 0.7  16.2 ± 0.7
CNC(Cl)C[Si](C)(C)OC>>C=CNC.CO[Si](C)(C)Cl  24.7 ± 0.7  -8.2 ± 0.7
CNC(Cl)C[Si](C)(C)OC>>CCl.CO[Si](C)(C)CC=N  77.8 ± 0.7  18.1 ± 0.7
CNC(Cl)C[Si](C)(C)OC>>CO[Si](C)(C)CNC(C)Cl  91.5 ± 0.8  1.1 ± 0.7
CNC(Cl)C[Si](C)(C)OC>>C/N=C\Cl.CO[Si](C)(C)C  106.1 ± 0.7  19.2 ± 0.7
CNC(Cl)C[Si](C)(C)OC>>CNC(C)(Cl)C[Si](C)(C)O  110.7 ± 2.1  -13.9 ± 0.7
C[C@@]1(N)CC=N[C@@H]1O>>CC(N)(C=O)CC=N  48.0 ± 0.6  7.1 ± 0.6
C[C@@]1(N)CC=N[C@@H]1O>>CC1(N)C=CN=C1.O  60.9 ± 0.6  18.4 ± 0.6
C[C@@]1(N)CC=N[C@@H]1O>>CC(=N)CC/N=C/O  65.8 ± 0.6  4.6 ± 0.6
C[C@@]1(N)CC=N[C@@H]1O>>C=C1CC=NC1O.N  72.4 ± 0.6  20.0 ± 0.6
C[C@@]1(N)CC=N[C@@H]1O>>C[C@@]1(N)C=CN[C@@H]1O  80.1 ± 0.6  2.6 ± 0.6
C[C@@]1(N)CC=N[C@@H]1O>>C[C@@]12C[C@@H](N[C@@H]1O)N2  80.2 ± 0.6  20.5 ± 0.6
C=C1SC(C)(C)CC1C>>C=C(C)CC(C)C(C)=S  59.3 ± 0.6  17.6 ± 0.6
C=C1SC(C)(C)CC1C>>C=C(C)CC(C)C(=C)S  67.0 ± 0.6  21.8 ± 0.6
C=C1SC(C)(C)CC1C>>C=C(S)C(C)C=C(C)C  69.6 ± 2.1  20.9 ± 0.6
C=C1SC(C)(C)CC1C>>C=C1SC[C@@H](C)C[C@H]1C  87.6 ± 0.6  2.1 ± 0.6
C=C1SC(C)(C)CC1C>>C[C@@H]1[C@H]2C(C)(C)S[C@@]12C  89.4 ± 2.1  24.2 ± 0.6
C=C1SC(C)(C)CC1C>>C[C@@H]1C[C@@]2(C)C[C@]1(C)S2  100.7 ± 0.6  5.0 ± 0.6
C=N/C(C)=C(\O)F>>C=[NH+]/C(C)=C(\[O-])F  12.5 ± 0.5  -3.6 ± 0.5
C=N/C(C)=C(\O)F>>C/N=C(/C)C(=O)F  32.7 ± 0.5  -13.6 ± 0.5
C=N/C(C)=C(\O)F>>CC1=NCC1(O)F  48.0 ± 0.5  4.4 ± 0.5
C=N/C(C)=C(\O)F>>C=NC(C)=C=O.F  57.0 ± 0.5  19.7 ± 0.5
C=N/C(C)=C(\O)F>>C=C(NC)C(=O)F  65.6 ± 0.5  -17.0 ± 0.5
NCOC1C/C1=N/O>>N#CCC(O)OCN  33.5 ± 0.6  -74.9 ± 0.6
NCOC1C/C1=N/O>>C=N.O/N=C1/CC1O  51.3 ± 0.6  19.4 ± 0.6
CC1(SO)N=COO1>>CC1(NC=O)OS1=O  14.8 ± 0.6  -55.7 ± 0.6
CC1(SO)N=COO1>>CC(=O)N(C=O)SO  26.6 ± 2.1  -71.5 ± 0.6
CC1(SO)N=COO1>>CC1=NC(SO)OO1  37.1 ± 0.7  -2.2 ± 0.6